Calculated reactions and barriers (gas phase, no zero-point energy; reactants and products apart)

reactant: C[NH:1]CCO[C:2](C#N)=[NH:3]
product: C[N:1]1CCO[C:2]1(C#N)[NH2:3]
bonds: broken N1-H4; formed N1-C2, N3-H4
reaction energy: -0.40 ± 0.03 eV
barrier: 1.82 ± 0.03 eV

reactant: C[NH:1]CC[O:2][C:3](=N)C#N
product: C[N:1](CC[OH:2])[C:3](=N)C#N
bonds: broken N1-H4, O2-C3; formed N1-C3, O2-H4
reaction energy: -0.23 ± 0.03 eV
barrier: 1.99 ± 0.03 eV

reactant: CN[CH2:1][CH2:2][O:3]C(C#N)=[NH:4]
product: CN[CH:1]=[CH2:2].N#CC(=[O:3])[NH2:4]
bonds: broken C1-H5, C2-O3; formed N4-H5
reaction energy: -0.03 ± 0.03 eV
barrier: 2.16 ± 0.03 eV

reactant: CNC[CH2:1][O:2]C(C#N)=[NH:3]
product: CNC[CH2:1][NH:3]C(C#N)=[O:2]
bonds: broken C1-O2; formed C1-N3
reaction energy: -0.66 ± 0.03 eV
barrier: 2.32 ± 0.03 eV

reactant: CNCC[O:1][C:2](C#N)=[NH:3]
product: CNCC[OH:1].N#C[C:2]#[N:3]
bonds: broken O1-C2, N3-H4; formed O1-H4
reaction energy: +0.74 ± 0.03 eV
barrier: 3.03 ± 0.03 eV

reactant: C(#[CH:3])[CH:4]1CC=N1.O=C(F)N[CH:2]=[O:1]
product: O=C(F)N[CH:2]([OH:1])[CH:3]=C=[C:4]1CC=N1
bonds: broken C4-H5; formed O1-H5, C2-C3
reaction energy: -0.38 ± 0.04 eV
barrier: 1.62 ± 0.04 eV

reactant: C1=NC([C:4]#[CH:3])C1.O=C(F)[NH:2]C=[O:1]
product: O=C(F)/[N:2]=C/[O:1]/[CH:3]=[CH:4]/C1CC=N1
bonds: broken N2-H5; formed O1-C3, H5-C4
reaction energy: -0.60 ± 0.04 eV
barrier: 1.74 ± 0.04 eV

reactant: C#CC1[CH2:3]C=[N:4]1.O=C(F)N[CH:2]=[O:1]
product: C#C[C@@H]1[CH:3]=C[N:4]1[C@H:2](NC(=O)F)[OH:1]
bonds: broken C3-H5; formed O1-H5, C2-N4
reaction energy: +0.01 ± 0.04 eV
barrier: 1.84 ± 0.04 eV

reactant: C1=NC([C:4]#[CH:3])C1.O=C[NH:1]C(F)=[O:2]
product: O=C/[N:1]=C(/F)[O:2][C:4](C1CC=N1)=[CH2:3]
bonds: broken N1-H5; formed O2-C4, H5-C3
reaction energy: -0.13 ± 0.04 eV
barrier: 2.18 ± 0.04 eV

reactant: C1=NC([C:4]#[CH:3])C1.O=C(F)[NH:2]C=[O:1]
product: O=C(F)/[N:2]=C\[O:1]/[CH:3]=[CH:4]/C1CC=N1
bonds: broken N2-H5; formed O1-C3, H5-C4
reaction energy: -0.52 ± 0.04 eV
barrier: 2.31 ± 0.04 eV

reactant: C1=NC([C:4]#[CH:3])C1.O=C[NH:1]C(F)=[O:2]
product: O=C/[N:1]=C(/F)[O:2]/[CH:3]=[CH:4]/C1CC=N1
bonds: broken N1-H5; formed O2-C3, H5-C4
reaction energy: -0.10 ± 0.04 eV
barrier: 2.44 ± 0.04 eV

reactant: CS[C:1]12N(C)[N:4]1[CH2:3][O:2]2
product: CS[C:1](N(C)[N:4]=[CH2:3])=[O:2]
bonds: broken C1-N4, O2-C3
reaction energy: -2.33 ± 0.02 eV
barrier: 0.67 ± 0.02 eV

reactant: CS[C:1]12N(C)[N:4]1[CH2:3][O:2]2
product: CS[C:1]1=[N:4]N1C.[O:2]=[CH2:3]
bonds: broken C1-O2, C3-N4
reaction energy: +0.72 ± 0.02 eV
barrier: 2.27 ± 0.02 eV

reactant: CC(Cl)=C=C(C)C(=[O:1])[S:2][CH2:3][NH2:4]
product: CC(Cl)=C=C(C)C([OH:1])=[S:2].[CH2:3]=[NH:4]
bonds: broken S2-C3, N4-H5; formed O1-H5
reaction energy: +1.12 ± 0.03 eV
barrier: 1.19 ± 0.03 eV

reactant: CC(C(SCN)=[O:3])=[C:2]=C(Cl)[CH3:1]
product: C/C(=C(\SCN)[OH:3])[C:2]1=C(Cl)[CH2:1]1
bonds: broken C1-H4; formed C1-C2, O3-H4
reaction energy: +1.49 ± 0.03 eV
barrier: 2.83 ± 0.03 eV

reactant: CCO[CH:1]([OH:2])[N:3]1CNCS1
product: C1NC[NH:3]S1.CCO[CH:1]=[O:2]
bonds: broken C1-N3, O2-H4; formed N3-H4
reaction energy: +0.09 ± 0.03 eV
barrier: 1.74 ± 0.03 eV

reactant: CC[O:1][CH:2](N1CNCS1)[OH:3]
product: C1NCN([CH:2]=[O:3])S1.CC[OH:1]
bonds: broken O1-C2, O3-H4; formed O1-H4
reaction energy: +0.20 ± 0.03 eV
barrier: 1.93 ± 0.03 eV

reactant: CCOC(O)N1C[NH:1][CH2:2][S:3]1
product: CCOC(O)N(C[N:1]=[CH2:2])[SH:3]
bonds: broken N1-H4, C2-S3; formed S3-H4
reaction energy: +0.73 ± 0.03 eV
barrier: 2.34 ± 0.09 eV

reactant: CCOC(O)[N:1]1SC[NH:3][CH2:2]1
product: CCOC(O)[NH:1]SC[N:3]=[CH2:2]
bonds: broken N1-C2, N3-H4; formed N1-H4
reaction energy: +0.55 ± 0.03 eV
barrier: 3.04 ± 0.09 eV

reactant: OC(N1CNCS1)[O:3][CH2:2][CH3:1]
product: OC(N1CNCS1)[OH:3].[CH2:1]=[CH2:2]
bonds: broken C1-H4, C2-O3; formed O3-H4
reaction energy: +0.81 ± 0.03 eV
barrier: 3.18 ± 0.03 eV

reactant: CC(C(=O)[CH:2]=[CH2:1])N(P)C(=[CH2:3])[CH3:4]
product: CC1C(=O)[CH2:2][CH2:1][CH2:3]C(=[CH2:4])N1P
bonds: broken C4-H5; formed C1-C3, C2-H5
reaction energy: -0.85 ± 0.03 eV
barrier: 1.78 ± 0.03 eV

reactant: CC(C(C=[CH2:1])=[O:2])N(P)[C:3](C)=[CH2:4]
product: C[C@H]1C2=C[CH2:1][C@@:3](C)(N1P)[CH2:4][O:2]2
bonds: formed C1-C3, O2-C4
reaction energy: +1.71 ± 0.03 eV
barrier: 2.59 ± 0.03 eV

reactant: CC(C(=O)C=[CH2:1])N(P)[C:2](C)=[CH2:3]
product: C[C@H]1C(=O)C=[CH:1][CH2:3][C@H:2](C)N1P
bonds: broken C1-H4; formed C1-C3, C2-H4
reaction energy: -0.75 ± 0.03 eV
barrier: 4.59 ± 0.04 eV

reactant: C=[CH:1]C(=O)C(C)N(P)[C:2](C)=[CH2:3]
product: C=[C:1]1C(=O)[C@H](C)N(P)[C@H:2](C)[CH2:3]1
bonds: broken C1-H4; formed C1-C3, C2-H4
reaction energy: -0.73 ± 0.03 eV
barrier: 4.65 ± 0.03 eV

reactant: C/C(N=[CH2:1])=C(\O)[CH2:2][Br:3]
product: C/C(=N/[CH2:1][Br:3])C(O)=[CH2:2]
bonds: broken C2-Br3; formed C1-Br3
reaction energy: +0.14 ± 0.02 eV
barrier: 1.49 ± 0.03 eV

reactant: C=N/[C:1](C)=C(/O)[CH2:2][Br:3]
product: C=N[C:1](C)(C(O)=[CH2:2])[Br:3]
bonds: broken C2-Br3; formed C1-Br3
reaction energy: +0.13 ± 0.02 eV
barrier: 1.50 ± 0.03 eV

reactant: C/C(N=[CH2:1])=[C:2](\O)CBr
product: CC1=N[CH2:1][C:2]1(O)CBr
bonds: formed C1-C2
reaction energy: +0.21 ± 0.02 eV
barrier: 1.69 ± 0.03 eV

reactant: C=N/[C:1](=C(\CBr)[OH:3])[CH3:2]
product: C=[N+]=[C:1]=C(CBr)[O-:3].[CH4:2]
bonds: broken C1-C2, O3-H4; formed C2-H4
reaction energy: +1.80 ± 0.02 eV
barrier: 3.35 ± 0.03 eV

reactant: N[C:1]1(N)[C@H:2]2[C@@H:3](C=S)[C@@:4]12N
product: N[C:1](N)=[C:4](N)/[CH:2]=[CH:3]\C=S
bonds: broken C1-C2, C3-C4
reaction energy: -1.77 ± 0.03 eV
barrier: 1.39 ± 0.03 eV

reactant: NC1(N)[C@@H:1]2[C@H:2](C=S)[C@:3]12[NH2:4]
product: NC(N)(/[CH:1]=[CH:2]\C=S)[CH:3]=[NH:4]
bonds: broken C1-C3, C2-C3, N4-H5; formed C3-H5
reaction energy: -1.19 ± 0.03 eV
barrier: 3.54 ± 0.03 eV